Lowest calculated barriers found (gas phase, electronic energies; reactants and products apart; closed-shell steps only)

**FC[C@H]1[C@@H]2O[C@H]12.NC=C=CSN**
  NSC=C=CN[C@H]1[C@@H](O)[C@@H]1CF   reaction energy -2.45 ± 0.04 eV, barrier 1.56 ± 0.04 eV
  NC=C=CSN[C@H]1[C@@H](O)[C@@H]1CF   reaction energy -2.53 ± 0.04 eV, barrier 1.58 ± 0.04 eV

**S=C1CP2=NC=2S1**
  S=C=NP1CC1=S   reaction energy -0.71 ± 0.02 eV, barrier 1.06 ± 0.09 eV
  N#CP1CC(=S)S1   reaction energy -1.68 ± 0.02 eV, barrier 1.16 ± 0.02 eV
  [S+]#CCP1=NC=1[S-]   reaction energy +0.96 ± 0.02 eV, barrier 1.30 ± 0.02 eV

**N#CC#CCC1CO1**
  N#CC#C/C=C/CO   reaction energy -0.57 ± 0.02 eV, barrier 2.49 ± 0.02 eV
  N#CC#CCCC=O   reaction energy -1.00 ± 0.02 eV, barrier 2.71 ± 0.09 eV
  CC(=O)CC#CC#N   reaction energy -1.19 ± 0.02 eV, barrier 2.71 ± 0.09 eV
  N=C=C=C1CC12CO2   reaction energy +2.24 ± 0.02 eV, barrier 4.94 ± 0.02 eV

**CCCC(C)(F)N(C)C=O**
  CC/C=C(/C)N(C)C=O.F   reaction energy +0.65 ± 0.03 eV, barrier 2.25 ± 0.03 eV
  C=C(CCC)N(C)C=O.F   reaction energy +0.69 ± 0.03 eV, barrier 2.25 ± 0.03 eV
  C/N=C\O.CC/C=C(/C)F   reaction energy +1.56 ± 0.03 eV, barrier 3.14 ± 0.03 eV
  C=C(F)CCC.CNC=O   reaction energy +0.98 ± 0.03 eV, barrier 3.58 ± 0.03 eV
  C[C@H]1C[C@](C)(F)N(C)[C@@H]1O   reaction energy -0.07 ± 0.03 eV, barrier 3.80 ± 0.03 eV
  CCCC(C)F.CN=C=O   reaction energy +0.53 ± 0.03 eV, barrier 3.91 ± 0.03 eV
  CC[C@H]([C@@H](C)F)N(C)C=O   reaction energy +0.11 ± 0.03 eV, barrier 4.72 ± 0.03 eV

**CCNC(N)=C(CC)CC**
  C=C.CCC(CC)C(=N)N   reaction energy +0.41 ± 0.03 eV, barrier 2.20 ± 0.03 eV

**N[C@H]1C[C@@]1(O)/C(P)=C(\Cl)Br**
  N=CC/C(O)=C(/P)C(Cl)Br   reaction energy -0.88 ± 0.03 eV, barrier 1.39 ± 0.03 eV
  N[C@H]1C[C@@]1(O)[C@H]1P[C@]1(Cl)Br   reaction energy -0.05 ± 0.03 eV, barrier 2.06 ± 0.09 eV
  CC(N)C(=O)/C(P)=C(\Cl)Br   reaction energy -0.84 ± 0.03 eV, barrier 2.92 ± 0.09 eV
  NCCC(=O)/C(P)=C(\Cl)Br   reaction energy -0.80 ± 0.03 eV, barrier 3.13 ± 0.03 eV
  N[C@H]1C[C@]12O[C@@]2(P)[C@@H](Cl)Br   reaction energy +0.86 ± 0.03 eV, barrier 3.33 ± 0.03 eV

**C/N=C/B(C)C.CP1CC1Cl**
  C/N=C/P(C)C(Cl)CB(C)C   reaction energy -1.24 ± 0.03 eV, barrier 1.17 ± 0.03 eV
  C[N+]1=C[B-](C)(C)CC(Cl)P1C   reaction energy -1.49 ± 0.03 eV, barrier 2.08 ± 0.09 eV

**C#CC(=C)OC#CC(C)C**
  C=C=C=CC(=C=O)C(C)C   reaction energy -1.58 ± 0.02 eV, barrier 1.07 ± 0.02 eV
  C#CC#C.CC(C)C=C=O   reaction energy -0.12 ± 0.02 eV, barrier 1.88 ± 0.02 eV